Computed reactions, easiest found (gas phase, electronic energies; products apart; closed-shell steps only)

reaction, barrier, reaction energy (kJ/mol)
C=C(C)C#CC(O)(O)Cl>>C=C(C)C#CC(=O)O.Cl,79 ± 3,-36 ± 3
C=C(C)C#CC(O)(O)Cl>>C=C(C)C#CC(=O)Cl.O,184 ± 3,3 ± 3
C=C(C)C#CC(O)(O)Cl>>C=C(C)/C=C1/OC1(O)Cl,278 ± 3,22 ± 3
C=C(C)C#CC(O)(O)Cl>>C=C(C)/C=C(\Cl)C(=O)O,280 ± 3,-166 ± 3
C=C(C)C#CC(O)(O)Cl>>C#CC(=C)C.O=C(O)Cl,295 ± 3,-7 ± 3
C=C(C)C#CC(O)(O)Cl>>CC(=C=C=C(O)Cl)CO,343 ± 3,62 ± 3
C[C@@]1(N)S[C@@]1(O)OP>>CC(=[NH2+])C(O)([S-])OP,58 ± 2,38 ± 2
C[C@@]1(N)S[C@@]1(O)OP>>CC(N)(S)C(=O)OP,80 ± 2,-77 ± 2
C[C@@]1(N)S[C@@]1(O)OP>>CC(N)(SP)C(=O)O,104 ± 2,-109 ± 2
C[C@@]1(N)S[C@@]1(O)OP>>C=C(N)C(O)(S)OP,140 ± 2,25 ± 2
C[C@@]1(N)S[C@@]1(O)OP>>CC(=N)C(O)(S)OP,219 ± 2,-11 ± 2
CCCC(Cl)(CC)B(C)O>>CC/C=C(/CC)B(C)O.Cl,227 ± 3,88 ± 3
CCCC(Cl)(CC)B(C)O>>C/C=C(\CCC)B(C)O.Cl,229 ± 3,76 ± 3
CCCC(Cl)(CC)B(C)O>>C/C=C(\Cl)CCC.CBO,245 ± 3,135 ± 3
CCN1NC1S>>CC[NH+]1NC1[S-],122 ± 2,54 ± 2
CCN1NC1S>>CCN(N)C=S,146 ± 2,-106 ± 2
CCN1NC1S>>CCNNC=S,158 ± 2,-95 ± 2
CCN1NC1S>>CC[N-]/[NH+]=C/S,170 ± 2,32 ± 2
CCN1NC1S>>C/C=N/C(N)S,226 ± 9,-140 ± 2
CCN1NC1S>>CCN1C=N1.S,292 ± 2,139 ± 2
CONC(CN)N(C)C>>CN(C)C(=N)CN.CO,257 ± 9,-132 ± 3
N=N/C(=N\N)OCO>>C=O.N=NC(=O)NN,95 ± 2,8 ± 2
N=N/C(=N\N)OCO>>N#N.NN[C]OCO,286 ± 3,-101 ± 2
N=N/C(=N\N)OCO>>N=N/C(=[NH+]\[NH-])OCO,307 ± 2,75 ± 2
C[C@@H]1C[C@@H]2C[C@@H]2C(=N)[C@H]1Br>>C=C1CC(=N)[C@@H](Br)[C@H](C)C1,255 ± 9,-38 ± 3
C[C@@H]1C[C@@H]2C[C@@H]2C(=N)[C@H]1Br>>C=CC[C@@H]1C[C@@H]1/C(N)=C\Br,282 ± 3,110 ± 3
C[C@@H]1C[C@@H]2C[C@@H]2C(=N)[C@H]1Br>>C=C1CC[C@@H](C)[C@H](Br)C1=N,303 ± 9,-32 ± 3
C[C@@H]1C[C@@H]2C[C@@H]2C(=N)[C@H]1Br>>C[C@@H](CBr)C[C@@H]1C[C@@H]1C#N,409 ± 3,3 ± 3
C[C@@H]1C[C@@H]2C[C@@H]2C(=N)[C@H]1Br>>C[C@H](CC1CC1)[C@H](Br)C#N,410 ± 3,28 ± 3
C[C@@H]1C[C@@H]2C[C@@H]2C(=N)[C@H]1Br>>C[C@@H]1C[C@H]2[C@@H]3[C@H]2[C@]3(N)[C@H]1Br,425 ± 9,86 ± 3
CCC1=C2C=[PH]21>>CCC#CC=P,54 ± 2,-164 ± 2
CCC1=C2C=[PH]21>>C#CC(=P)CC,68 ± 2,-157 ± 2
CCC1=C2C=[PH]21>>CCC1C2=CP21,89 ± 2,-54 ± 2
CCC1=C2C=[PH]21>>CCC1=C2CP12,89 ± 2,-67 ± 2